Loss of formaldehyde, calculated reaction energy (gas phase, no zero-point energy; products apart; closed-shell steps only)

reaction energy in kJ/mol
C=C(F)/C([SiH2]C)=C(/C)CO | C=C(F)/C(=C/C)[SiH2]C.C=O | 72 ± 3
C/C=C(\COC)NC | C=C(CC)NC.C=O | 36 ± 2
OCOCOCO | C=O.OCOCO | 68 ± 1
CC(C)=CC(C)(CO)ON | C/C(=C/C(C)C)ON.C=O | 88 ± 3
COc1ccc(C2=CC2)cc1 | C1=C(c2ccccc2)C1.C=O | 56 ± 2
COCOCOCN(N)CO | C=O.COCOCOCNN | 98 ± 3